Easiest reactions found, calculated (gas phase, electronic energies; reactants and products apart; from a machine-learned potential, ±0.8 kcal/mol)

C=CC(N)(N)S.CC1=CN(N)C1
* CC1=CN(N)[C@@H]1[C@@H](C)C(N)(N)S, activation energy 39.0 kcal/mol; ΔE -29.0 kcal/mol


CC[C@@H](O)C(=C=CN)[C@H](C)O
* CC(O)C#CCN.CCC=O, activation energy 50.2 kcal/mol; ΔE 19.4 kcal/mol
* CC[C@@H](O)C1=C(CN)O[C@H]1C, activation energy 83.6 kcal/mol; ΔE 0.8 kcal/mol
* CC=O.CCC(O)C=C=CN, activation energy 85.8 kcal/mol; ΔE 16.5 kcal/mol
* CC(O)C=C=CN.CCC=O, activation energy 87.6 kcal/mol; ΔE 15.6 kcal/mol